Calculated reactions, lowest barriers found (gas phase, no zero-point energy; reactants and products apart; from a machine-learned potential, ±3 kJ/mol)

reaction, reaction energy, barrier (kJ/mol)
C=CN(C)C.NCC(F)F>>CC(NCC(F)F)N(C)C,-66,194
C=CN(C)C.NCC(F)F>>NCC(F)F.[CH2-]/[N+](C)=C\C,110,204
C=CN(C)C.NCC(F)F>>CN(C)CCNCC(F)F,-44,251
C=CN(C)C.NCC(F)F>>CN(C)CCC(F)(F)CN,-96,410
CC(=O)O.CSCN>>CSCNC(C)(O)O,14,166
CC(=O)O.COCN>>COCNC(C)(O)O,16,171
CC(=O)O.COCN>>COCNC(C)=O.O,-13,179
CC(=O)O.COCN>>CC(O)(O)COCN,-5,344
CC(=O)O.COCCN>>COCCNC(C)=O.O,-23,179
CC(=O)O.COCCN>>C.COCCNC(=O)O,-52,307
CC(=O)O.COCCN>>COC(CN)C(C)(O)O,1,342